Computed reactions and their energies (gas phase, no zero-point energy; products apart; from a machine-learned potential)

reactant: C=CN(CNC)COC
product: C/C=N/COC.C=NC
reaction energy: 14.7 ± 0.6 kcal/mol

reactant: C=CN(CNC)COC
product: C=O.CC/C=N/CNC
reaction energy: 7.0 ± 0.6 kcal/mol

reactant: C=CN(CNC)COC
product: C=C.CNC/N=C\OC
reaction energy: 14.8 ± 0.6 kcal/mol

reactant: CC(=O)[SiH2]CC[SiH3]
product: CC1O[SiH2]CC[SiH2]1
reaction energy: -37.6 ± 0.5 kcal/mol

reactant: CC(=O)[SiH2]CC[SiH3]
product: C[SiH2]CC[SiH3].[C-]#[O+]
reaction energy: -4.2 ± 0.5 kcal/mol

reactant: CC(=O)[SiH2]CC[SiH3]
product: C[C@H]1O[Si@H]1CC[SiH3]
reaction energy: -3.5 ± 0.5 kcal/mol

reactant: CC(=O)[SiH2]CC[SiH3]
product: C/C=[O+]/[SiH-]CC[SiH3]
reaction energy: 33.7 ± 2.1 kcal/mol

reactant: CC(=O)[SiH2]CC[SiH3]
product: C/C(O)=[SiH]/CC[SiH3]
reaction energy: 29.6 ± 0.5 kcal/mol

reactant: CC(=O)[SiH2]CC[SiH3]
product: C=C(O)[SiH2]CC[SiH3]
reaction energy: 6.2 ± 0.5 kcal/mol

reactant: CC(=O)[SiH2]CC[SiH3]
product: C[C@]1(O)[SiH2]C[C@H]1[SiH3]
reaction energy: 11.3 ± 0.5 kcal/mol

reactant: C/C=C\C(C)(C=N)CC#N
product: C=C[C@H]1[C@@H](N)[C@]1(C)CC#N
reaction energy: 9.0 ± 0.7 kcal/mol

reactant: C/C=C\C(C)(C=N)CC#N
product: C#N.CC/C=C(\C)CC#N
reaction energy: 6.9 ± 0.7 kcal/mol

reactant: C/C=C\C(C)(C=N)CC#N
product: C#N.CC/C=C(/C)CC#N
reaction energy: 7.3 ± 0.7 kcal/mol

reactant: C/C=C\C(C)(C=N)CC#N
product: CC[C@H]1N=C[C@]1(C)CC#N
reaction energy: 6.0 ± 0.7 kcal/mol

reactant: C/C=C\C(C)(C=N)CC#N
product: CC[C@H]1N=C[C@@]1(C)CC#N
reaction energy: 5.9 ± 0.7 kcal/mol